Loss of water, calculated (electronic energies, gas phase; closed-shell steps only; machine-learned potential)

(barrier; eV)
NN[C@@H](NO)[C@H](O)S>>NNC(C=S)NO.O  1.80 ± 0.02
CC(N)=C=C(C)O>>C=C(N)C#CC.O  2.69 ± 0.02
N[C@@](O)(Cl)C1=C[C@H](O)CC1>>N=C(Cl)C1=CC(O)CC1.O  2.70 ± 0.03
CC#CC(P)=C=C(N)O>>CC#CC(P)=C=C=N.O  2.76 ± 0.03
N[C@@](O)(Cl)C1=C[C@H](O)CC1>>NC(O)(Cl)C1=CCC=C1.O  2.82 ± 0.03
CC1(O)CNCC1=O>>CC1=CNCC1=O.O  3.06 ± 0.02
C=CC/C=C(/CC)C(C)(O)Cl>>C=CC/C=C(/CC)C(=C)Cl.O  3.22 ± 0.03
CCNC(Br)(C=O)CCO>>C=CC(Br)(C=O)NCC.O  3.35 ± 0.03
CC(=O)/C(C)=C(/C)CO>>C=C(C)C(=C)C(C)=O.O  3.76 ± 0.02
CC(C)(C)C(C)(C)C(=O)O>>CC1(C)CC(=O)C1(C)C.O  3.83 ± 0.02